Loss of methane: 12 computed examples (gas phase, no zero-point energy; products apart; closed-shell steps only; machine-learned potential)

barrier, reaction energy in eV
C[BH2-][SH+]CC(F)F → BSCC(F)F.C: 1.20 ± 0.02, -0.53 ± 0.02
CC[SiH](C)O/C(Br)=C(/C)O → C.CC[SiH]1OC(C)=C(Br)O1: 2.18 ± 0.03, -0.61 ± 0.03
CC/C(=C(/N)O)C(C)C → C.C=C(C(N)=O)C(C)C: 2.52 ± 0.03, -0.21 ± 0.03
C[C@H](F)[C@@](C)(S)N(C)C → C.CC(F)C(=S)N(C)C: 3.12 ± 0.03, 0.01 ± 0.03
C[C@]1(N)CCCC[C@]1(C)P → C.CC1(P)CCCCC1=N: 3.67 ± 0.09, 0.48 ± 0.03
CC(C)(N)[C@H]1C[C@@H]1N → C.CC(=N)[C@H]1C[C@@H]1N: 3.70 ± 0.09, 0.49 ± 0.02
C/C=C(/NC(C)=O)C(C)CC → C.C/C=C(/N=C=O)C(C)CC: 3.72 ± 0.03, 0.51 ± 0.03
COCCC(C)=C=CCN → C.CC(=C=CCN)CC=O: 3.86 ± 0.09, -0.04 ± 0.03
CC/C(C)=C(/C)O → C.CCC(C)=C=O: 3.93 ± 0.01, 0.68 ± 0.01
CC(=O)OCC(C)P → C.CC(=O)OCC=P: 4.00 ± 0.09, 0.95 ± 0.02
CC1=COC2=CNC2(C)NN1 → C.CC1=COC2=CN=C2NN1: 4.15 ± 0.03, 2.04 ± 0.03
C/N=C/[C@H]1CO[C@](C)(F)[C@@H]1C → C.C/N=C/C1COC(F)=C1C: 5.23 ± 0.03, 1.33 ± 0.03